Calculated relative energies of isomers, kcal/mol (gas phase, electronic energies; best shapes found; machine-learned potential, ±0.6 kcal/mol)

CC1=C(C)C(C)CN1  0
CC(=N)C(C)=C(C)C  8
CC(=N)[C@@]1(C)C[C@H]1C  14
C[C@H]1[C@]2(C)CN[C@]12C  34

---

O=C1CNSCC1O  0
O=C1CNSC1CO  5
N=CC(=O)C(O)CS  8
CSNCC(=O)C=O  17
C=NSCC(O)C=O  20
O[C@@H]1CSN2C[C@@]12O  23

---

CO/C(=N/N)NO  0
COC(N=N)NO  14
COC(N=[NH2+])N[O-]  31

---

N=C(S)COC(N)F  0
N/C(S)=C/OC(N)F  5
NC(F)O/C=C(/[NH3+])[S-]  26